[R]c1ccccc1 with hydroxide (hydrogen transfer between molecules): calculated barriers for 5 substituents R (electronic energies, gas phase; relative to the pair in contact; lowest routes found; ±0.4 kcal/mol)

R = dimethylamino: CN(C)c1ccccc1.[OH-] → CN(C)c1[c-]cccc1.O

barrier, kcal/mol
CC#Cc1ccccc1.[OH-] → CC#Cc1[c-]cccc1.O: 6.0
O=Cc1ccccc1.[OH-] → O.O=Cc1[c-]cccc1: 6.3
FC(F)c1ccccc1.[OH-] → FC(F)c1[c-]cccc1.O: 7.8
CN(C)c1ccccc1.[OH-] → CN(C)c1[c-]cccc1.O: 8.7
C=C(C)c1ccccc1.[OH-] → C=C(C)c1[c-]cccc1.O: 8.8